Calculated relative energies of isomers, kJ/mol (gas phase, no zero-point energy; best shapes found; ±3 kJ/mol)

CC(=O)/C=C(/N)CO  0
CC1(O)C=C(N)CO1  12
CC(=O)CC1(N)CO1  68

---

COC(N)CS  0
COCC(N)S  15
COCC([NH3+])[S-]  90

---

N#CC1(Cl)SCC1=O  0
O=C1CSC(Cl)=C=N1  111
OC1=CSC(Cl)=C=N1  150

---

CC(C)=N/C(Cl)=C/NCS  0
CC(C)=NC(Cl)/C=N/CS  5
C=C(C)NC(Cl)/C=N/CS  11
CC(C)N1[C@H](Cl)[C@H]1/N=C\S  65
CC(C)=NC(Cl)CN1CS1  67

---

C=C(C)C(=C=C(F)CC)CO  0
CCC(F)=C=C1COC1(C)C  32
C=C(C)OCC#CC(F)CC  35

---

CCNC(F)(F)NC#N  0
CCNC(F)(F)N=C=N  16
CC[NH2+]C(F)(F)N=C=[N-]  101

---

O=C1CNC(Br)N1  0
OC1=NC(Br)NC1  48
CNC(Br)N=C=O  54
OC1(Br)CNC=N1  58

---

COC/N=C/N  0
CO/C=N/CN  3
C=NC(N)OC  30
COC1NN1C  160

---

O=C(F)CCC(=O)OC(F)(F)F  0
OC1(F)CC=C(OC(F)(F)F)O1  111
OC1(OC(F)(F)F)CC=C(F)O1  130

---

OC1=C[C@@H]2CN[C@H](CF)[C@H]12  0
C=NC(CF)C/C=C\C=O  9
C=NC(/C=C/C=C/O)CF  31
O[C@@H]1C=C[C@H]1C/N=C/CF  87
C=N[C@H](CF)[C@H]1C=C[C@@H]1O  87